Calculated barriers (gas phase, no zero-point energy; relative to separate molecules; closed-shell steps only; machine-learned potential)

Start: C=C(NN)C(O)OC

| product | barrier (kcal/mol) |
|---|---|
| C=C(C=O)NN.CO | 45.9 ± 0.6 |
| C/C(=C/O)NN.C=O | 53.3 ± 0.6 |
| COC(O)/C(C)=N\N | 63.1 ± 0.6 |
| CO[C@@]1(NN)C[C@@H]1O | 71.1 ± 0.6 |
| CO/C=C(/CO)NN | 71.6 ± 0.6 |

Start: CS[C@@]1(C)C=C(C)[C@@H]1C

| product | barrier (kcal/mol) |
|---|---|
| C/C=C(C)/C=C(\C)SC | 32.4 ± 0.7 |
| C/C=C(C)\C=C(\C)SC | 41.6 ± 0.7 |
| C=S.CC1=C[C@H](C)[C@@H]1C | 44.4 ± 0.6 |
| C=C1C=C(C)C1C.CS | 62.8 ± 0.7 |

Start: CC1=C2CCC1CCO2

| product | barrier (kcal/mol) |
|---|---|
| C=C.CC1=CCCC1=O | 14.0 ± 0.4 |

Start: CC(C)=C(N)OC=S

| product | barrier (kcal/mol) |
|---|---|
| C=C(C)[C@@]1(N)O[C@H]1S | 40.4 ± 0.6 |
| C=C(C)C(N)=O.C=S | 46.3 ± 0.6 |
| CC1=C(N)OC(S)C1 | 67.8 ± 0.6 |
| CC1(C)SCOC1=N | 72.3 ± 0.6 |

Start: CCCC(N)=O

| product | barrier (kcal/mol) |
|---|---|
| CCCC(=N)O | 45.3 ± 0.4 |
| CC/C=C(/N)O | 70.9 ± 0.4 |
| CCC=C=O.N | 76.3 ± 0.4 |
| C[C@@H]1C[C@@]1(N)O | 84.2 ± 0.4 |
| CCC.N=C=O | 85.9 ± 0.4 |
| NC1(O)CCC1 | 87.2 ± 0.5 |

Start: COP(O)CS.O=c1ocns1

| product | barrier (kcal/mol) |
|---|---|
| COP(CS)OC(=O)S/N=C\O | 39.0 ± 0.9 |
| COP(CS)OC1NSC(=O)O1 | 45.5 ± 0.8 |
| COC1(OP(O)CS)OC=NS1 | 47.5 ± 0.8 |
| COP(O)CSC1(O)OC=NS1 | 52.0 ± 0.9 |

Start: CB[C@@H](F)[C@@H]1C=CP1C

| product | barrier (kcal/mol) |
|---|---|
| CBC(F)/C=C/C=P/C | 20.7 ± 0.6 |
| CBC(F)/C=C\C=P/C | 36.9 ± 0.6 |
| CB/C=C1/C=CP1C.F | 55.0 ± 0.6 |
| CBC(/C=P\C)/C=C/F | 65.9 ± 0.6 |

Start: C[C@@]12OC[C@@H]1CCS2

| product | barrier (kcal/mol) |
|---|---|
| C=O.CC1=CCCS1 | 52.3 ± 0.6 |
| C=C1SCCC1CO | 54.7 ± 0.6 |
| C=C1OCC1CCS | 61.0 ± 0.7 |
| C=CCCSC(C)=O | 63.8 ± 0.6 |
| CC(=O)C1CCSC1 | 72.6 ± 0.6 |
| CC(=S)C1CCOC1 | 78.1 ± 0.6 |
| CC1=C(CO)CCS1 | 95.7 ± 0.6 |